Partners for C#CNC(C)=O: lowest computed barriers found (gas phase, no zero-point energy; relative to separate molecules; from a machine-learned potential, ±3 kJ/mol)

| partner | products | barrier (kJ/mol) | reaction energy (kJ/mol) |
|---|---|---|---|
| hydrogen bromide | C#CNC(C)(O)Br | 66 | 18 |
| methylenetrimethylphosphorane | CC(=O)NC1=CP(C)(C)(C)C1 | 84 | -147 |
| boron trifluoride | CC(=O)N/C(F)=C/B(F)F | 105 | -34 |
| formic acid | C=C(NC(C)=O)OC=O | 106 | -130 |
| imidazole | CC(=O)N=C=CC1NC=CN1 | 116 | 26 |
| pyridine | CC(=O)N=C=CC1C=CC=CN1 | 117 | 9 |
| methanethiol | C#CNC(C)(O)SC | 159 | 5 |